Addition, calculated (electronic energies, gas phase; relative to separate molecules; closed-shell steps only; machine-learned potential)

barrier, reaction energy in kcal/mol
C#N.Fc1ccc[nH]1 | N=CC1C=NC(F)=C1 | 45.2 ± 0.6 | 3.4 ± 0.6
C=COC.FC(F)(F)c1ccc[nH]1 | COCCc1ccc(C(F)(F)F)[nH]1 | 102.4 ± 1.0 | -23.8 ± 0.9
F.Nc1ccc(-c2ccc[nH]2)cc1 | NC1=CCC(F)(c2ccc[nH]2)C=C1 | 58.2 ± 1.0 | 22.6 ± 0.9
CNC.N#Cc1ccc[nH]1 | CN(C)C1CC=C(C#N)N1 | 58.9 ± 0.8 | 2.3 ± 0.7
C#N.c1c[nH]c(-c2cccs2)c1 | N#C[C@H]1C=C[C@H](c2ccc[nH]2)S1 | 49.5 ± 0.8 | -2.6 ± 0.8
Br.C=Cc1ccc[nH]1 | BrCCc1ccc[nH]1 | 40.0 ± 0.6 | -18.3 ± 0.6
C#Cc1ccc[nH]1.O | O/C=C/c1ccc[nH]1 | 52.4 ± 0.6 | -26.7 ± 0.6
C=CO.N#CCc1ccc[nH]1 | C[C@H](O)[C@H]1C=CN/C1=C\C#N | 35.6 ± 0.8 | -11.6 ± 0.8
COc1ccc(-c2ccc[nH]2)cc1.Cl | COC1=CC/C(=C2/NC=CC2Cl)C=C1 | 44.5 ± 1.1 | 31.9 ± 1.0
C#Cc1ccc[nH]1.[SiH4] | C#C[C@H]1C=C[C@H]([SiH3])N1 | 44.5 ± 0.6 | 6.3 ± 0.6
Oc1ccccc1.Sc1ccc[nH]1 | SC1=CCC(Oc2ccccc2)N1 | 45.9 ± 0.9 | 4.8 ± 0.9
C=P.O=C(O)Cc1ccc[nH]1 | CPC1C=NC(CC(=O)O)=C1 | 34.0 ± 0.8 | -15.3 ± 0.8
C=CC(S)NN.S=COCCl | C=C[C@H](NN)S[C@@H](S)OCCl | 36.1 ± 0.8 | -10.6 ± 0.8
C=NC(O)Cl.CC(S)P(C)C | C[C@H](SN(C)[C@@H](O)Cl)P(C)C | 78.2 ± 0.8 | -13.9 ± 0.8
Clc1ccc[nH]1.O=[O+][O-] | [O-]OOC1C=CC(Cl)=[NH+]1 | 6.9 ± 2.1 | 2.8 ± 2.1